Substituent effects on [R]C(C)=N with hydrogen fluoride (addition), computed (gas phase, no zero-point energy; relative to separate molecules; lowest routes found; machine-learned potential, ±0.5 kcal/mol)

R = dimethylphosphino: CC(=N)P(C)C.F → CP(C)C(C)(N)F

R,barrier / kcal/mol,reaction energy / kcal/mol
allyl,26.6,-17.1
methyl,27.0,-16.6
dimethylphosphino,27.1,-13.5
H,27.7,-17.0
acetyl,32.7,-12.8
cyano,37.0,-12.3